Isomers by computed energy, kcal/mol (electronic energies, gas phase; best shapes found; from a machine-learned potential, ±0.6 kcal/mol)

isomer,energy
C/N=C/C(C)(C)Br,0.0
C=NC(Br)C(C)C,3.7
C=NC(C)(C)CBr,4.5
CN1C(Br)C1(C)C,18.8

isomer,energy
CC1SCOC1(C)C,0.0
CC1(C)CCSCO1,1.0
C=CC(C)(C)OCS,22.4

isomer,energy
N=CC[SiH](F)C(N)=O,0.0
C[Si@H]1C=NO[C@@]1(N)F,82.5
N/C(F)=[Si]1\CCNO1,96.4
N[C@@]1(F)ON[C@@H]2C[Si@@H]21,118.6

isomer,energy
C=C1CNC(=S)CC1O,0.0
C[C@@]12CNC(=S)C[C@@H]1O2,5.0
C=C1CSC(=N)CC1O,5.3
C=C(C=O)CNC(C)=S,5.8
C=CCNC(=S)CC=O,9.5
C=C1NC/C(=C\O)CS1,18.3
C[C@@]12CN1C(=S)C[C@@H]2O,22.7
C=C(C=O)CNC(=C)S,23.4
C=C(C=N)C(O)CC=S,23.9
C=C1CN[C@@]2(S)C[C@@H]1O2,27.8

isomer,energy
Cc1cn(C)c(F)nc1=O,0.0
CC1=NC(F)=NC(=O)C1C,5.3
C=C1C(=O)N[C@@]2(F)[C@@H]1N2C,33.7
[CH2-][n+]1cc(C)c(O)nc1F,43.3
C=C1C=[N+](C)C(F)N=C1[O-],45.0

isomer,energy
C=C1NC(C)(C)CC1=N,0.0
C=C1CC(C)(N)CC1=N,1.5
C#C/C(N)=C/C(C)(C)N,32.7
C#CC(=N)CC(C)(C)N,32.9
C=C=C1CC(C)(C)NN1,45.0
C=C1N=C1CC(C)(C)N,46.1